Calculated reaction energies (gas phase, no zero-point energy; products apart; closed-shell steps only; machine-learned potential)

Reactant: CC1=C(C)[SiH](Cl)C=C1
Product: CC1=CC[Si](Cl)=C1C
Reaction energy: +22 ± 1 kcal/mol

Reactant: CC1=C(C)[SiH](Cl)C=C1
Product: CC1=CC=[Si](Cl)C1C
Reaction energy: +25 ± 1 kcal/mol

Reactant: CC1=C(C)[SiH](Cl)C=C1
Product: C=C1C(C)=CC[SiH]1Cl
Reaction energy: -2 ± 1 kcal/mol

Reactant: CC1=C(C)[SiH](Cl)C=C1
Product: C#C[SiH](Cl)/C(C)=C/C
Reaction energy: +26 ± 1 kcal/mol

Reactant: CCC(=N)S
Product: CCC(N)=S
Reaction energy: -11 ± 1 kcal/mol

Reactant: CCC(=N)S
Product: CCC#N.S
Reaction energy: +5 ± 1 kcal/mol

Reactant: CCC(=N)S
Product: CC=C=N.S
Reaction energy: +32 ± 1 kcal/mol

Reactant: CCC(=N)S
Product: CC.N=C=S
Reaction energy: +5 ± 1 kcal/mol

Reactant: CCC(=N)S
Product: CC(S)C=N
Reaction energy: +5 ± 1 kcal/mol

Reactant: C[C@@H]([SiH3])CC(C)(C)[C@@H](C)S
Product: C=CC(C)(C)CC(C)[SiH3].S
Reaction energy: +21 ± 1 kcal/mol

Reactant: C[C@@H]([SiH3])CC(C)(C)[C@@H](C)S
Product: CC(C)CC(C)[SiH3].CC=S
Reaction energy: +19 ± 1 kcal/mol

Reactant: C[C@@H]([SiH3])CC(C)(C)[C@@H](C)S
Product: C.CC([SiH3])CC(C)(C)C=S
Reaction energy: +17 ± 1 kcal/mol

Reactant: CC1(O)OC(=O)N=CC1=S
Product: CC(=O)C(=S)/C=N\C(=O)O
Reaction energy: -2 ± 1 kcal/mol

Reactant: CC1(O)OC(=O)N=CC1=S
Product: C/C(O)=C1\C=NC(=O)OS1
Reaction energy: +10 ± 1 kcal/mol

Reactant: CC1(O)OC(=O)N=CC1=S
Product: C=C(O)C(=S)/C=N\C(=O)O
Reaction energy: +3 ± 1 kcal/mol

Reactant: CC1(O)OC(=O)N=CC1=S
Product: CC(=O)O.O=C=NC=C=S
Reaction energy: +10 ± 1 kcal/mol

Reactant: CC(=S)C1CNO1
Product: C/C([S-])=C/C[NH+]=O
Reaction energy: +9 ± 2 kcal/mol

Reactant: CC(=S)C1CNO1
Product: C=N.CC(=S)C=O
Reaction energy: -30 ± 1 kcal/mol

Reactant: CC(=S)C1CNO1
Product: C/C(S)=C1/CNO1
Reaction energy: -2 ± 1 kcal/mol

Reactant: C/C(N)=C(\C)C(C)[SiH2]F
Product: CC/C(C)=C(/C)N[SiH2]F
Reaction energy: -18 ± 1 kcal/mol

Reactant: C/C(N)=C(\C)C(C)[SiH2]F
Product: C/C=C(/C)C(C)=N.F[SiH3]
Reaction energy: +26 ± 1 kcal/mol

Reactant: C/C(N)=C(\C)C(C)[SiH2]F
Product: C/C=C(\C)C(C)=N.F[SiH3]
Reaction energy: +23 ± 1 kcal/mol

Reactant: C/C(N)=C(\C)C(C)[SiH2]F
Product: C.CC(=N)/C(C)=C/[SiH2]F
Reaction energy: +14 ± 1 kcal/mol

Reactant: C/C(N)=C(\C)C(C)[SiH2]F
Product: C=C(N)/C(C)=C/C.F[SiH3]
Reaction energy: +28 ± 1 kcal/mol

Reactant: C/C(N)=C(\C)C(C)[SiH2]F
Product: C=C([NH3+])[C-](C)C(C)[SiH2]F
Reaction energy: +61 ± 1 kcal/mol

Reactant: C/C(F)=C/CCC=O
Product: C=COC(C)(F)C=C
Reaction energy: +13 ± 1 kcal/mol

Reactant: C/C(F)=C/CCC=O
Product: CC1(F)CCC=CO1
Reaction energy: -14 ± 1 kcal/mol

Reactant: C/C(F)=C/CCC=O
Product: CC1(F)CCCC1=O
Reaction energy: -19 ± 1 kcal/mol

Reactant: C/C(F)=C/CCC=O
Product: CC1(F)C=CCCO1
Reaction energy: -9 ± 1 kcal/mol

Reactant: C/C(F)=C/CCC=O
Product: C=C=O.C=CC(C)F
Reaction energy: +25 ± 1 kcal/mol

Reactant: C/C(F)=C/CCC=O
Product: C=C/C=C(/C)F.C=O
Reaction energy: +28 ± 1 kcal/mol

Reactant: CS[C@@H](F)[C@@](C)(S)N1CC1
Product: CS[C@@H](F)[C@@](C)([S-])[NH+]1CC1
Reaction energy: +22 ± 1 kcal/mol

Reactant: CS[C@@H](F)[C@@](C)(S)N1CC1
Product: C=[N+]([CH2-])[C@](C)(S)[C@H](F)SC
Reaction energy: +32 ± 1 kcal/mol

Reactant: CS[C@@H](F)[C@@](C)(S)N1CC1
Product: CS[C-](F)C(C)(S)[NH+]1CC1
Reaction energy: +60 ± 1 kcal/mol

Reactant: CS[C@@H](F)[C@@](C)(S)N1CC1
Product: C.CSC(F)C(=S)N1CC1
Reaction energy: +13 ± 1 kcal/mol

Reactant: C[C@@H]1CCC[C@H](C)O[C@H]1F
Product: CC1=COC(C)CCC1.F
Reaction energy: +19 ± 1 kcal/mol

Reactant: C[C@@H]1CCC[C@H](C)O[C@H]1F
Product: C/C=C/CC[C@@H](C)[C@@H](O)F
Reaction energy: +12 ± 1 kcal/mol

Reactant: C[C@@H]1CCC[C@H](C)O[C@H]1F
Product: C/C(=C\F)CCCC(C)O
Reaction energy: +19 ± 1 kcal/mol

Reactant: C[C@@H]1CCC[C@H](C)O[C@H]1F
Product: C[C@H](F)[C@@H]1CCC[C@H](C)O1
Reaction energy: +2 ± 1 kcal/mol

Reactant: O=C1CN[C@@H]2CS[C@H]12
Product: [O-]C1=CSCC=[NH+]C1
Reaction energy: +37 ± 1 kcal/mol

Reactant: O=C1CN[C@@H]2CS[C@H]12
Product: NCC(=O)C1C=CS1
Reaction energy: +13 ± 1 kcal/mol

Reactant: O=C1CN[C@@H]2CS[C@H]12
Product: OC1=CN[C@@H]2CS[C@H]12
Reaction energy: +9 ± 1 kcal/mol

Reactant: O=C1CN[C@@H]2CS[C@H]12
Product: O[C@@]12CN1[C@@H]1CS[C@@H]12
Reaction energy: +44 ± 1 kcal/mol

Reactant: C=N/C(=C\C=O)CC#CC
Product: CC#CCC1=NCOC=C1
Reaction energy: -10 ± 1 kcal/mol

Reactant: C=N/C(=C\C=O)CC#CC
Product: CC#CC/C(C=C=O)=N/C
Reaction energy: -4 ± 1 kcal/mol

Reactant: C=N/C(=C\C=O)CC#CC
Product: C=NC12C=COC(C)=C1C2
Reaction energy: +15 ± 1 kcal/mol

Reactant: C=N/C(=C\C=O)CC#CC
Product: CC#C[C@@H]1/C(=N\C)[C@H]1C=O
Reaction energy: +20 ± 1 kcal/mol

Reactant: C=N/C(=C\C=O)CC#CC
Product: C=[NH+]C(=C\C#CC)/C=C/[O-]
Reaction energy: +34 ± 2 kcal/mol

Reactant: C=N/C(=C\C=O)CC#CC
Product: C=NC1=CC=C(C)C1C=O
Reaction energy: -30 ± 1 kcal/mol

Reactant: C=N/C(=C\C=O)CC#CC
Product: C=C=CC.C=NC#CC=O
Reaction energy: +48 ± 1 kcal/mol

Reactant: CONC(=C=O)OC
Product: C=O.COC(=N)C=O
Reaction energy: -50 ± 1 kcal/mol

Reactant: CONC(=C=O)OC
Product: COC(=N)C(=O)OC
Reaction energy: -84 ± 1 kcal/mol

Reactant: CONC(=C=O)OC
Product: CO.CON=C=C=O
Reaction energy: +15 ± 1 kcal/mol